Computed reactions, easiest found (gas phase, no zero-point energy; products apart)

product, barrier, reaction energy (kcal/mol)

OB(O)C1=CC1S
OB(O)/C=C/C=S	37.5 ± 2.1	-30.6 ± 0.5
C=C(C=S)B(O)O	47.4 ± 0.5	-31.5 ± 0.5
OB(O)/C=C\C=S	50.5 ± 0.5	-29.0 ± 0.5
O=BO.SC1C=C1	66.8 ± 0.5	+32.4 ± 0.5